Loss of ketene: 6 computed examples (electronic energies, gas phase; products apart; closed-shell steps only; from a machine-learned potential, ±0.6 kcal/mol)

reaction energy in kcal/mol
C=C=C(C=C)N(C)OC=C | C=C=O.C=CC(C=C)=NC | -40.8
C=C(O)OCCCOC | C=C=O.COCCCO | 14.8
CC(=O)CC(=O)NO | C=C(O)NO.C=C=O | 51.8
CC(=O)C(N)(Cl)C#N | C=C=O.N=C=C(N)Cl | 58.2
CC(=O)OCC(=O)NO | C=C=O.O=C(CO)NO | 39.1
CC(C)C(C)(C)C=C=O | C=C(C)C(C)C.C=C=O | 21.7